Isomers by computed energy, eV (gas phase, electronic energies; best shapes found; from a machine-learned potential)

| isomer | energy |
|---|---|
| CC[C@@H]1COS[C@]1(C)CO | 0.00 |
| CC/C(COS)=C(\C)CO | 0.79 ± 0.03 |
| CC[C@@]1([C@@H](C)CO)COS1 | 0.80 ± 0.03 |

| isomer | energy |
|---|---|
| O=CC1=C=C(S)CSCO1 | 0.00 |
| CSCOC1=C(C=S)C1=O | 0.60 ± 0.03 |
| CSCOC(=C=O)C#CS | 0.81 ± 0.03 |
| CSCOC(=C=C[S-])C#[O+] | 1.38 ± 0.03 |

| isomer | energy |
|---|---|
| C[C@@H](Cl)[C@H]1N=N[C@H](O)CN1O | 0.00 |
| C[C@@H](Cl)[C@@H](N=N)N(O)CC=O | 0.51 ± 0.03 |
| C[C@@H](Cl)[C@H]1N=[NH+][C@H](O)CN1[O-] | 1.16 ± 0.09 |

| isomer | energy |
|---|---|
| CS[C@H](C)[C@](C)(F)C=N | 0.00 |
| C=C[C@](C)(F)[C@@H](N)SC | 0.19 ± 0.03 |
| CS[C@@H]1N[C@@H](C)[C@]1(C)F | 0.36 ± 0.03 |
| CN[C@@H](C)[C@](C)(F)C=S | 0.47 ± 0.03 |

| isomer | energy |
|---|---|
| C=C(C)SC(O)=S | 0.00 |
| CC(=S)CSC=O | 0.01 ± 0.02 |
| C=C1CSC(O)S1 | 0.04 ± 0.02 |
| C=C(S)CSC=O | 0.11 ± 0.02 |
| C=C(CS)SC=O | 0.25 ± 0.02 |

| isomer | energy |
|---|---|
| CCC1(C)COPN1 | 0.00 |
| CC/C(C)=N/POC | 0.58 ± 0.02 |
| CC[C-](C)/[NH+]=P/OC | 1.50 ± 0.02 |
| CCC1=N[PH]1(C)OC | 2.18 ± 0.02 |

| isomer | energy |
|---|---|
| CC(=O)C(N)C=N | 0.00 |
| C/C(O)=N/C=C/N | 0.05 ± 0.02 |
| CC1=N[C@H](O)[C@@H]1N | 0.64 ± 0.02 |
| C[C@@]1(O)N=C[C@@H]1N | 0.72 ± 0.02 |

| isomer | energy |
|---|---|
| [O-][N+]#CC1CC1 | 0.00 |
| ON=C=C1CC1 | 0.81 ± 0.02 |
| [C-]#[N+]OCC=C | 0.84 ± 0.02 |
| O/N=C1/[C@H]2C[C@@H]12 | 0.86 ± 0.02 |
| C1=CCCON=1 | 0.90 ± 0.02 |

| isomer | energy |
|---|---|
| C[SiH2]N1C=CCCC1Cl | 0.00 |
| C[SiH2]C1=CCCC(Cl)N1 | 0.53 ± 0.03 |
| C[SiH2]/C=C\CCC(=N)Cl | 1.17 ± 0.03 |
| C[SiH2]C(=N)CC/C=C/Cl | 1.58 ± 0.03 |
| C[SiH2]C1=CC[CH-]C(Cl)[NH2+]1 | 3.97 ± 0.03 |

| isomer | energy |
|---|---|
| C/N=C(/C)COC=S | 0.00 |
| C=C(CN)COC=S | 0.05 ± 0.02 |
| CC1(CO)CN1C=S | 0.30 ± 0.02 |
| CC1(COC=S)CN1 | 0.31 ± 0.02 |
| CC12COC([S-])[NH+]1C2 | 1.28 ± 0.02 |